Addition: 15 computed examples (gas phase, electronic energies; relative to separate molecules; closed-shell steps only; from a machine-learned potential)

(reaction energy, barrier; kcal/mol)
C=C([SiH3])SC.CC/C=C(\S)Br | CC[C@H](C[C@@H]([SiH3])SC)C(=S)Br | -29 ± 1 | 18 ± 1
C/C(=C/F)ON.CC1=CSC1C | CC1=C(C)[C@H]([C@@H](F)[C@@H](C)ON)S1 | -34 ± 1 | 40 ± 1
COC(=O)C1CO1.P | CO[C@H](OP)[C@@H]1CO1 | 0 ± 1 | 67 ± 1
C=P(C)(C)C.FC(F)(F)C1CO1 | CP(C)(C)(C)C1OC1C(F)(F)F | -2 ± 1 | 26 ± 1
BO.CC(=O)CC1CO1 | BO[C@](C)(O)C[C@H]1CO1 | -8 ± 1 | 38 ± 1
C=CO.CC(=O)OC1CO1 | C[C@H](OCC=O)O[C@H]1CO1 | 7 ± 1 | 66 ± 1
CC(Br)C(O)O.O=C(Br)NP | C[C@H](Br)[C@@H](O)O[C@](O)(Br)NP | 6 ± 1 | 45 ± 1
CC(=N)C(C)P.COC=C(O)O | C=C(NC(O)(O)COC)C(C)P | -21 ± 1 | 40 ± 1
C=CC(=C)C.N#CC1CO1 | C=CC(C)CN=C=C1CO1 | 25 ± 1 | 55 ± 1
c1ccoc1.c1coc(C2CO2)c1 | C1=CO[C@H]([C@H]2C=CO/C2=C2\CO2)C1 | 20 ± 1 | 62 ± 1
C=COC.CCC1CO1 | CO[C@H](C)CC[C@@H]1CO1 | -22 ± 1 | 92 ± 1
C1CC(C2CO2)C1.C=CC(=C)C | C/C=C(/C)C[C@@H]1C[C@@H]([C@H]2CO2)C1 | -23 ± 1 | 60 ± 2
C=C/C=C/OC.NC1CO1 | CO/C=C/[C@H](C)[C@H]1O[C@H]1N | -23 ± 1 | 61 ± 2
C=C(Br)OCF.ClCC1C=N1 | FCO[C@H](Br)C[C@H]1N=C1CCl | -36 ± 1 | 26 ± 1
C=CC=C.CC1CO1 | C/C=C\CCC1CO1 | -20 ± 1 | 59 ± 2